Calculated reactions, lowest barriers found (electronic energies, gas phase; products apart; from a machine-learned potential, ±0.5 kcal/mol)

# NC1(O)C=CCO1
1. NC(=O)/C=C\CO; barrier 31.8 kcal/mol; energy change -9.0 kcal/mol
2. N.O=C1C=CCO1; barrier 39.7 kcal/mol; energy change -5.1 kcal/mol
3. N=C1C=CCO1.O; barrier 43.7 kcal/mol; energy change +5.0 kcal/mol
4. N=C(O)/C=C\CO; barrier 48.0 kcal/mol; energy change +4.7 kcal/mol
5. Nc1ccco1.O; barrier 51.7 kcal/mol; energy change +3.4 kcal/mol
6. C=CCOC(N)=O; barrier 66.4 kcal/mol; energy change -13.6 kcal/mol